Calculated reaction path (electronic energies, gas phase; ±0.7 kcal/mol)

c1ccc(OC2=NCCO2)cc1 → C/C=N\C(=O)Oc1ccccc1

21
reactant, positions in Å
O -1.9 1.1 1.8
C -1.1 0.6 0.9
N -1.5 0.4 -0.3
C -2.9 0.9 -0.3
C -3.0 1.6 1.1
O 0.1 0.3 1.4
C 1.0 -0.3 0.5
C 1.2 -1.7 0.4
C 2.1 -2.2 -0.4
C 2.9 -1.4 -1.2
C 2.7 -0.0 -1.2
C 1.8 0.5 -0.3
H -3.6 0.0 -0.4
H -3.1 1.6 -1.1
H -3.9 1.3 1.7
H -3.0 2.6 1.0
H 0.5 -2.3 1.0
H 2.2 -3.3 -0.5
H 3.6 -1.9 -1.9
H 3.4 0.6 -1.8
H 1.7 1.6 -0.3

21
transition state, 64.2 kcal/mol above the reactant
O -1.7 1.0 2.2
C -1.0 0.6 1.2
N -1.4 0.4 -0.0
C -2.7 0.6 -0.1
C -3.3 1.6 0.7
O 0.3 0.3 1.5
C 1.1 -0.3 0.5
C 1.2 -1.6 0.4
C 2.0 -2.2 -0.5
C 2.8 -1.4 -1.4
C 2.7 0.0 -1.2
C 1.8 0.6 -0.3
H -3.4 -0.3 -0.4
H -3.1 1.5 -0.8
H -4.4 1.6 1.0
H -2.7 2.5 0.9
H 0.6 -2.3 1.1
H 2.1 -3.3 -0.6
H 3.4 -1.8 -2.1
H 3.2 0.7 -1.9
H 1.7 1.6 -0.2

21
product, -6.4 kcal/mol relative to the reactant
O -1.6 0.5 3.0
C -1.1 0.1 2.0
N -1.7 -0.6 0.9
C -2.3 0.1 0.0
C -2.4 1.6 -0.1
O 0.3 0.2 1.9
C 0.9 -0.2 0.7
C 1.2 -1.6 0.5
C 1.9 -2.0 -0.6
C 2.3 -1.0 -1.6
C 2.0 0.3 -1.4
C 1.3 0.7 -0.2
H -2.8 -0.5 -0.7
H -2.0 1.9 -1.0
H -3.5 1.9 -0.0
H -1.9 2.1 0.7
H 0.9 -2.3 1.3
H 2.1 -3.0 -0.8
H 2.8 -1.4 -2.4
H 2.3 1.0 -2.1
H 1.1 1.8 -0.0

Bond lengths, start to saddle to product (Å; atoms in order): O1–C5 1.44, 2.25, 3.33; C4–H14 1.09, 1.22, 2.12; C5–H14 2.19, 1.55, 1.09


CN1NCCC1(C)S → C[NH+]1NCCC1(C)[S-] ([1,3] hydrogen shift)

20
reactant, positions in Å
C 0.3 -2.0 -0.2
N -0.5 -0.9 0.2
N -1.3 -0.4 -0.9
C -1.1 1.0 -1.1
C -0.6 1.5 0.3
C 0.3 0.3 0.7
C 1.7 0.4 0.0
S 0.6 0.1 2.4
H -0.4 -2.8 -0.4
H 0.9 -2.3 0.6
H 0.9 -1.9 -1.1
H -2.3 -0.5 -0.6
H -2.0 1.5 -1.4
H -0.4 1.2 -1.8
H -0.1 2.4 0.3
H -1.4 1.5 1.0
H 1.6 0.5 -1.1
H 2.3 -0.4 0.2
H 2.1 1.3 0.4
H -0.7 -0.1 2.8

20
transition state, 23.2 kcal/mol above the reactant
C 0.3 -1.9 -0.3
N -0.5 -0.8 0.3
N -1.6 -0.4 -0.5
C -1.2 0.9 -1.0
C -0.5 1.6 0.2
C 0.3 0.4 0.7
C 1.8 0.5 0.2
S 0.2 0.1 2.5
H -0.4 -2.7 -0.5
H 1.0 -2.2 0.4
H 0.7 -1.6 -1.3
H -2.4 -0.3 0.1
H -2.1 1.4 -1.3
H -0.5 0.8 -1.9
H 0.1 2.4 -0.1
H -1.2 1.9 0.9
H 1.8 0.6 -0.9
H 2.3 -0.4 0.5
H 2.2 1.3 0.6
H -0.6 -0.9 1.6

20
product, 14.2 kcal/mol relative to the reactant
C 0.3 -1.9 -0.3
N -0.5 -0.8 0.3
N -1.6 -0.4 -0.6
C -1.2 0.9 -1.0
C -0.5 1.6 0.2
C 0.4 0.4 0.8
C 1.7 0.5 0.2
S 0.4 0.3 2.6
H -0.4 -2.8 -0.5
H 1.1 -2.2 0.4
H 0.7 -1.6 -1.2
H -2.4 -0.3 0.1
H -2.1 1.5 -1.3
H -0.5 0.9 -1.8
H 0.1 2.4 -0.0
H -1.3 1.9 1.0
H 1.7 0.5 -0.9
H 2.3 -0.4 0.5
H 2.2 1.3 0.5
H -0.8 -1.1 1.2

Changing bonds at start, saddle and product (Å; atoms numbered as listed): S8–H20 1.34, 1.64, 2.29; N2–H20 2.71, 1.31, 1.03